Addition: 6 computed examples (electronic energies, gas phase; relative to separate molecules; ±0.04 eV)

reaction energy, barrier in eV
C=NC(S)CO.ON/C=C/Br>>OC[C@@H](S)NC[C@@H](Br)/C=N/O  -1.57  0.68
C=c1nnc(=C=O)o1.CCC(O)N=O>>C=c1nn/c(=C(\O)OC(CC)N=O)o1  -1.10  1.19
C=CC=C=NC.FC1(F)ONP1>>C/C=C\C(=N/C)P1NOC1(F)F  -1.50  1.19
C=C(S)P(C)O.NOC/C=C/S>>CP(O)C(C)(S)S/C=C/CON  -0.97  1.41
C=COC(=C)C.NC(=O)S>>C=COC(C)COC(N)=S  -0.44  1.68
C=COC(=C)C.NC(=O)S>>C=COC(C)COC(=N)S  +0.09  2.22